[3,3] sigmatropic shift, calculated reaction energy and barrier (gas phase, no zero-point energy; closed-shell steps only)

(reaction energy, barrier; kJ/mol)
C=CC1(F)CCSC(=C=O)O1 → O=C1C/C=C(\F)CCSC1=O: -68 ± 3, 166 ± 3
N#CSC1CNC=N1 → S=C=NC1N=CCN1: 14 ± 2, 76 ± 3
C=CC(C)OC(=O)N=O → C/C=C\COC(=O)N=O: 7 ± 9, 160 ± 9
C=C1CON=C(NCSN)S1 → C=C1CC(N=O)(NCSN)S1: 93 ± 3, 241 ± 3
C=C=C=C(CC=N)OC → C=CNC(=C)C#COC: 33 ± 3, 170 ± 3
C/N=C1\CSC1OC#CCl → CN(C(Cl)=C=O)C1=CSC1: -133 ± 3, 96 ± 3